Calculated start, saddle point and product (gas phase, electronic energies; from a machine-learned potential, ±0.5 kcal/mol)

COC1CCN1 → C1=NCC1.CO (loss of methanol)

Reactant (Å):
C -0.274 -1.123 -1.115
C 0.007 -1.806 0.238
N -0.649 -0.655 0.901
C -0.487 0.159 -0.307
O 0.691 0.932 -0.366
C 0.605 2.099 0.422
H 0.541 -1.071 -1.829
H -1.182 -1.480 -1.591
H -0.481 -2.760 0.425
H 1.074 -1.891 0.445
H -0.208 -0.298 1.738
H -1.345 0.802 -0.524
H 0.488 1.866 1.483
H -0.235 2.724 0.106
H 1.532 2.648 0.286

Transition state (Å), 58 kcal/mol above it:
C -0.516 -1.202 -1.396
C 0.016 -1.892 -0.113
N -0.799 -0.926 0.668
C -1.132 -0.254 -0.414
O 0.312 1.064 0.678
C 0.970 2.267 0.923
H 0.241 -0.750 -2.029
H -1.217 -1.774 -1.998
H -0.269 -2.926 0.050
H 1.078 -1.740 0.060
H -0.344 -0.209 1.342
H -1.742 0.631 -0.462
H 1.133 2.416 1.998
H 0.390 3.129 0.570
H 1.955 2.312 0.438

Product (Å), at +11 kcal/mol:
C -1.066 -1.232 -2.088
C -0.014 -1.385 -0.958
N -0.631 -0.211 -0.269
C -1.504 -0.098 -1.208
O 1.504 0.839 1.343
C 1.268 1.693 2.440
H -0.674 -0.941 -3.059
H -1.771 -2.051 -2.207
H -0.086 -2.292 -0.361
H 1.021 -1.202 -1.233
H 0.652 0.594 0.955
H -2.291 0.646 -1.266
H 0.761 1.178 3.261
H 0.675 2.567 2.161
H 2.234 2.038 2.800

Bond lengths, start to saddle to product (Å; atoms in order): N3–H11 1.01, 1.08, 1.95; C4–O5 1.41, 2.24, 4.05; O5–H11 2.60, 1.58, 0.97